Calculated relative energies of isomers, kcal/mol (electronic energies, gas phase; best shapes found; ±0.8 kcal/mol)

C[C@H](F)/C(=C/C=S)[C@](C)(S)Br  0
C[C@H](F)/C(=C\C=S)[C@](C)(S)Br  0
C[C@H](F)[C@]1([C@](C)(S)Br)C=CS1  1
CC(=S)C1(C(C)F)C[CH-][S+]1Br  18